Hydrogen shift, calculated (gas phase, electronic energies; closed-shell steps only; machine-learned potential)

(barrier, reaction energy; kcal/mol)
FC1=C2OCC2C1 | F[C@@H]1C[C@H]2[CH-][O+]=C12 | 54.2 ± 0.5 | 11.8 ± 0.5
N#COC1=CNCN1 | N#COC1=C[NH2+]C[N-]1 | 55.5 ± 0.6 | 22.5 ± 0.6
CCC1NCNC=C1Br | CCC1[NH2+]C[N-]C=C1Br | 58.4 ± 0.7 | 36.2 ± 0.7
CN1CC2(F)S[SiH2]C=C2CO1 | C[NH+]1CC2(F)S[SiH2]C=C2[CH-]O1 | 62.8 ± 0.8 | 57.0 ± 0.8
C=C1[C@H](C)ON[C@@H]1CC | C=C1[C-](C)O[NH2+]C1CC | 70.3 ± 0.6 | 64.6 ± 0.6
C=C=C1CCNCO1 | C=[C-]C1=CC[NH2+]CO1 | 74.8 ± 0.6 | 66.8 ± 0.6
S=C=C1OCCCOC1=S | S=C=C1OCCC=[O+]C1[S-] | 76.6 ± 2.2 | 69.7 ± 2.1
CC=C=C=NC1CON1C | CC=C=[C-]/N=C1/C[OH+]N1C | 87.4 ± 0.7 | 78.8 ± 0.7
C[C@@H]1CCC[C@@H]2NC[C@H]12 | C[C@@H]1CCC[C@@H]2[NH2+]C[C-]12 | 89.6 ± 0.6 | 68.7 ± 0.6
C[C@@]12C[SiH2]N(C[C@H]1C(N)=O)C2 | CC12C[SiH2][NH+](C/C1=C(\N)[O-])C2 | 114.7 ± 0.8 | 42.4 ± 0.8